Calculated reactions, lowest barriers found (gas phase, no zero-point energy; products apart, ions in contact; closed-shell steps only; from a machine-learned potential)

CC(=O)[NH2+]CC1CC1
  C/C(O)=[NH+]\CC1CC1   barrier 40.8 ± 0.6 kcal/mol, reaction energy -9.7 ± 0.6 kcal/mol
  CC=O.[NH2+]=CC1CC1   barrier 42.6 ± 0.6 kcal/mol, reaction energy -4.7 ± 0.6 kcal/mol
  C/C=C/C[NH2+]C(C)=O   barrier 66.7 ± 2.1 kcal/mol, reaction energy -7.1 ± 0.6 kcal/mol
  C=C(O)[NH2+]CC1CC1   barrier 77.6 ± 0.6 kcal/mol, reaction energy 9.6 ± 0.6 kcal/mol
  CC/C=C\[NH2+]C(C)=O   barrier 83.2 ± 2.1 kcal/mol, reaction energy -2.9 ± 0.6 kcal/mol

---

C[C@H]1CC[C@]1(N)O
  CC1CCC1=O.N   barrier 41.2 ± 0.5 kcal/mol, reaction energy 7.6 ± 0.5 kcal/mol
  CC1CCC1=N.O   barrier 56.4 ± 0.5 kcal/mol, reaction energy 13.5 ± 0.5 kcal/mol
  CCC(C)C(N)=O   barrier 60.5 ± 0.5 kcal/mol, reaction energy -28.6 ± 0.5 kcal/mol
  CCCCC(N)=O   barrier 63.1 ± 0.5 kcal/mol, reaction energy -27.5 ± 0.5 kcal/mol

---

C[C@]1(Cl)C[C@H]1C=S
  CC1(Cl)C=CSC1   barrier 42.2 ± 2.1 kcal/mol, reaction energy -25.2 ± 0.5 kcal/mol
  C=C(Cl)C/C=C/S   barrier 42.9 ± 0.5 kcal/mol, reaction energy -2.8 ± 0.5 kcal/mol
  C/C(=C/C=S)CCl   barrier 47.6 ± 2.1 kcal/mol, reaction energy -9.0 ± 0.5 kcal/mol
  CC1(Cl)C/C1=C\S   barrier 64.1 ± 0.5 kcal/mol, reaction energy 12.2 ± 0.5 kcal/mol
  C=C1CC1C=S.Cl   barrier 66.8 ± 0.5 kcal/mol, reaction energy 29.2 ± 0.5 kcal/mol
  CC1=CC1C=S.Cl   barrier 73.0 ± 0.5 kcal/mol, reaction energy 38.0 ± 0.5 kcal/mol

---

COC1(N)CCCC(=O)O1
  COC(=O)CCCC(N)=O   barrier 38.1 ± 0.7 kcal/mol, reaction energy -14.6 ± 0.7 kcal/mol
  CO.N=C1CCCC(=O)O1   barrier 53.9 ± 0.7 kcal/mol, reaction energy 16.0 ± 0.7 kcal/mol
  CO[C@]12CCC[C@](O)(N1)O2   barrier 66.8 ± 0.7 kcal/mol, reaction energy 23.4 ± 0.7 kcal/mol
  COC1(N)CCCO1.[C-]#[O+]   barrier 103.0 ± 0.7 kcal/mol, reaction energy 22.5 ± 0.7 kcal/mol

---

CCS[C@]1(Cl)C[C@@H](C)NO1
  CCSC1=CC(C)NO1.Cl   barrier 25.5 ± 0.7 kcal/mol, reaction energy 17.9 ± 0.7 kcal/mol
  C=C.C[C@@H]1C[C@](S)(Cl)ON1   barrier 71.7 ± 0.8 kcal/mol, reaction energy 27.3 ± 0.7 kcal/mol
  CCONC(C)CC(=S)Cl   barrier 78.0 ± 0.7 kcal/mol, reaction energy 15.6 ± 0.7 kcal/mol

---

C/C=C1\OCSC=C1OC
  C=O.CC=C=C(C=S)OC   barrier 56.6 ± 0.7 kcal/mol, reaction energy 45.8 ± 0.7 kcal/mol
  C=[O+][C-]1CSCO/C1=C\C   barrier 61.9 ± 0.7 kcal/mol, reaction energy 47.4 ± 0.7 kcal/mol
  COC1=CSCC(C)C1=O   barrier 62.2 ± 2.1 kcal/mol, reaction energy -19.5 ± 0.7 kcal/mol
  COC1=C2OCS[C@H]1[C@H]2C   barrier 77.7 ± 0.8 kcal/mol, reaction energy 58.9 ± 0.7 kcal/mol
  CO/C(C=S)=C1/OCC1C   barrier 78.1 ± 2.1 kcal/mol, reaction energy 18.8 ± 0.7 kcal/mol